Calculated reaction energies (electronic energies, gas phase; products apart; closed-shell steps only; machine-learned potential, ±0.6 kcal/mol)

From C=C(C)SC(C)(O)Br
* Br.C=C(C)SC(C)=O, energy change 1.2 kcal/mol
* CC(=O)Br.CC(C)=S, energy change 0.1 kcal/mol
* Br.C=C(C)SC(=C)O, energy change 21.1 kcal/mol
* C=C(C)C(C)(O)SBr, energy change -1.9 kcal/mol
* C=C(C)S.CC(=O)Br, energy change 4.5 kcal/mol
* C=C(O)Br.CC(C)=S, energy change 21.2 kcal/mol

From C[C@@H]1CN(S)[C@](C)(O)O1
* CC(=O)N(S)CC(C)O, energy change -6.5 kcal/mol
* C.CC1CN(S)C(=O)O1, energy change -5.1 kcal/mol

From CC1(C#N)CC=CC1
* C=C[C@@H]1C[C@]1(C)C#N, energy change 22.3 kcal/mol
* N#C[C@]12CC[C@H](C1)C2, energy change 10.2 kcal/mol
* C#N.CC1=CC=CC1, energy change 24.8 kcal/mol
* CC1=CC=CC1.[C-]#[NH+], energy change 40.0 kcal/mol
* C[C@@]12CC=C[C@@H]1C2=N, energy change 37.1 kcal/mol
* N=C1CC12CC=CC2, energy change 40.4 kcal/mol

From CCC(C)C(=C=S)SC
* C=S.CCC(C)C#CS, energy change 40.9 kcal/mol
* CC[C@@H]1C[C@@]1(C=S)SC, energy change 5.1 kcal/mol
* C=CCC.CSC#CS, energy change 43.1 kcal/mol
* C=S.CCC(C)C=C=S, energy change 28.6 kcal/mol